Computed reactant, transition state and product (gas phase, electronic energies; ±0.7 kcal/mol)

O=C=CC=C1CC1 → O=C1C=CC12CC2 (ring closure (ring of 4))

Start (Å)
O -2.96 -0.75 0.03
C -1.93 -1.28 0.02
C -0.76 -1.88 0.01
C 0.51 -1.14 -0.01
C 0.61 0.18 -0.04
C -0.09 1.46 -0.08
C 1.45 1.38 -0.08
H -0.78 -2.96 0.02
H 1.40 -1.75 0.01
H -0.57 1.76 -1.00
H -0.56 1.83 0.82
H 1.96 1.69 0.83
H 1.96 1.62 -1.00

Saddle point (Å), 28 kcal/mol above the start
O -2.05 -0.67 1.56
C -1.32 -0.98 0.70
C -0.68 -1.89 -0.13
C 0.54 -1.21 -0.31
C 0.33 0.12 0.04
C -0.17 1.37 -0.59
C 1.12 1.35 0.22
H -1.09 -2.80 -0.55
H 1.49 -1.70 -0.47
H -0.09 1.47 -1.66
H -1.03 1.85 -0.14
H 1.12 1.83 1.19
H 2.05 1.45 -0.33

Product (Å), -7 kcal/mol from the start
O -1.79 -0.47 1.57
C -0.96 -0.74 0.74
C -0.47 -1.97 0.04
C 0.43 -1.24 -0.66
C 0.05 0.08 -0.06
C -0.13 1.43 -0.66
C 0.89 1.22 0.42
H -0.72 -3.01 0.08
H 1.16 -1.51 -1.41
H 0.22 1.58 -1.67
H -1.04 1.96 -0.41
H 0.67 1.61 1.40
H 1.93 1.23 0.14

Changing bonds at start, saddle and product (Å; atoms numbered as listed): C2–C5 2.93, 2.09, 1.53


C=C(C)CC(=O)/N=C(\C)Br → C=C(C)C/C(O)=N/C(=C)Br ([1,5] hydrogen shift)

Start (Å)
C -1.44 -0.30 -0.67
C -1.13 -0.84 0.51
C -2.14 -1.03 1.60
C 0.26 -1.36 0.83
C 1.36 -0.65 0.08
O 2.10 -1.19 -0.71
N 1.53 0.69 0.50
C 1.58 1.64 -0.32
C 1.44 1.64 -1.81
Br 1.89 3.39 0.39
H -2.44 0.03 -0.87
H -0.71 -0.19 -1.46
H -3.12 -0.69 1.29
H -1.84 -0.47 2.49
H -2.20 -2.08 1.89
H 0.45 -1.22 1.89
H 0.33 -2.42 0.60
H 1.36 0.62 -2.19
H 2.32 2.12 -2.24
H 0.57 2.23 -2.09

Saddle point (Å), 33 kcal/mol above the start
C -1.90 -0.66 -0.39
C -1.21 -1.06 0.69
C -1.87 -1.70 1.87
C 0.29 -0.93 0.81
C 0.89 0.02 -0.18
O 1.60 -0.45 -1.11
N 0.69 1.33 0.06
C 1.37 2.15 -0.72
C 1.83 1.89 -2.01
Br 1.99 3.73 0.15
H -2.97 -0.79 -0.43
H -1.42 -0.19 -1.23
H -2.94 -1.82 1.71
H -1.72 -1.09 2.76
H -1.44 -2.68 2.08
H 0.52 -0.56 1.81
H 0.75 -1.91 0.69
H 1.09 1.48 -2.70
H 2.08 0.59 -1.65
H 2.53 2.58 -2.45

Product (Å), 10 kcal/mol from the start
C -1.71 -0.71 -0.51
C -1.12 -1.15 0.61
C -1.69 -2.26 1.44
C 0.15 -0.54 1.16
C 0.89 0.32 0.19
O 1.62 -0.41 -0.68
N 0.80 1.59 0.22
C 1.51 2.31 -0.74
C 1.25 2.38 -2.05
Br 2.93 3.33 0.01
H -2.63 -1.16 -0.86
H -1.30 0.10 -1.09
H -2.63 -2.62 1.03
H -1.86 -1.92 2.46
H -0.99 -3.09 1.49
H -0.10 0.07 2.03
H 0.81 -1.34 1.49
H 0.42 1.82 -2.45
H 2.02 0.20 -1.32
H 1.82 3.02 -2.70

Bond lengths, start to saddle to product (Å; atoms in order): C9–H19 1.09, 1.37, 2.42; O6–H19 3.65, 1.27, 0.97


C=C=C(F)/C(C)=C(/C)CC → C=C(C)/C(C)=C(/F)C(=C)C ([1,5] shift of a group)

Start (Å)
C 1.26 -2.88 -1.28
C 0.99 -1.61 -1.41
C 0.70 -0.34 -1.50
F 0.43 0.19 -2.73
C 0.70 0.69 -0.44
C 1.56 1.88 -0.78
C -0.04 0.56 0.68
C -0.10 1.61 1.75
C -0.94 -0.62 0.94
C -2.32 -0.42 0.31
H 0.47 -3.60 -1.08
H 2.27 -3.26 -1.37
H 1.83 2.45 0.10
H 1.05 2.55 -1.48
H 2.47 1.55 -1.26
H -1.15 1.81 2.00
H 0.35 2.55 1.46
H 0.38 1.25 2.66
H -0.51 -1.55 0.57
H -1.05 -0.74 2.02
H -2.24 -0.38 -0.77
H -3.00 -1.23 0.58
H -2.77 0.52 0.65

Saddle point (Å), 60 kcal/mol above the start
C -0.08 -2.57 -1.63
C -0.03 -1.32 -1.20
C 0.75 -0.20 -1.25
F 1.25 0.12 -2.48
C 0.91 0.78 -0.27
C 1.65 2.04 -0.63
C 0.25 0.60 0.94
C -0.01 1.76 1.87
C -0.34 -0.65 1.21
C -1.82 -1.04 -0.13
H -1.02 -3.11 -1.70
H 0.82 -3.11 -1.89
H 1.81 2.66 0.24
H 1.10 2.62 -1.37
H 2.62 1.80 -1.07
H -0.91 1.56 2.46
H -0.16 2.70 1.34
H 0.81 1.90 2.58
H 0.23 -1.55 1.02
H -0.96 -0.71 2.10
H -2.11 -1.17 -1.17
H -2.10 -1.94 0.41
H -2.35 -0.17 0.24

Product (Å), -19 kcal/mol from the start
C -0.35 -1.86 -2.54
C -0.47 -1.07 -1.46
C 0.67 -0.24 -1.07
F 1.62 -0.18 -2.05
C 0.92 0.49 0.03
C 2.15 1.38 0.08
C 0.08 0.49 1.24
C -0.58 1.79 1.61
C -0.01 -0.60 2.01
C -1.77 -0.99 -0.72
H -1.20 -2.46 -2.86
H 0.56 -1.93 -3.10
H 2.41 1.59 1.11
H 1.97 2.33 -0.43
H 2.99 0.90 -0.41
H -1.06 1.72 2.58
H -1.34 2.05 0.87
H 0.14 2.60 1.63
H 0.49 -1.52 1.74
H -0.59 -0.59 2.93
H -2.56 -1.43 -1.32
H -1.73 -1.51 0.24
H -2.04 0.05 -0.51

Changing bonds at start, saddle and product (Å; atoms numbered as listed): C9–C10 1.53, 2.03, 3.27; C2–C10 3.92, 2.11, 1.50